Calculated relative energies of isomers, kcal/mol (gas phase, no zero-point energy; best shapes found)

C=C(Cl)C#N < C=C1N=C1Cl < N=C1C=C1Cl < C=C=C=NCl < ClC1=C2NC12
0.0, 46.1 ± 0.4, 46.1 ± 0.3, 59.4 ± 0.3, 83.9 ± 0.4

CCN=C=C[SiH](C)F < CCN=C=C(F)[SiH2]C < CC[NH+]1[C-]=C(F)[SiH2]C1 < CCN[C]/C(F)=[SiH]/C
0.0, 68.0 ± 0.6, 105.7 ± 0.6, 106.9 ± 0.6

OCC1=NC=CCC1 < OCC1=NCCC=C1 < OCC1=CCCC=N1 < OCC1=NC[C@@H]2C[C@H]12 < C1=NC2(CCC1)CO2 < C=C/N=C(\C=C)CO < OC[C@@H]1[C@H]2CC=CN12
0.0, 0.6 ± 0.6, 3.5 ± 0.6, 9.6 ± 0.6, 14.2 ± 0.6, 22.0 ± 0.6, 23.6 ± 0.6

CC1=C(F)CPO1 < CC(=O)C1(F)CP1 < C=C=C(F)CPO < CC1=C(F)C=[PH2]O1
0.0, 11.8 ± 0.5, 26.3 ± 0.5, 40.9 ± 0.5

CC(C=N)CCC(=O)Br < C/C(=C\N)CCC(=O)Br < C[C@@H]1CC=C(Br)O[C@H]1N < CC(C=N)C/C=C(\O)Br
0.0, 0.5 ± 0.6, 4.6 ± 0.6, 13.0 ± 0.6

C=CC(O)/C=C\C(=N)O < C1=C[C@H]2NO[C@@H]1CCO2 < C=C[C@@H]1C=C[C@H](O)NO1 < C=CC(C=C)ONC=O < C[C@@H]1[C@@H]2C=C[C@H](O)N1O2 < C/C=C\C=C/C(O)N=O ≈ C=CC(/C=C\C=O)ON < C=C[C-]1C=CC(O)[NH2+]O1
0.0, 33.9 ± 0.6, 34.2 ± 0.6, 38.7 ± 0.6, 44.3 ± 0.6, 45.8 ± 0.6, 45.8 ± 0.6, 77.0 ± 0.6

COC(=O)SC(O)=C=NS < COC(=S)OC(O)=C=NS < COC(=O)S[N+]([S-])=C=CO < COC(=O)SN(S)C#CO < COC(=O)S[N+](S)=C=C[O-]
0.0, 18.5 ± 0.7, 30.5 ± 0.7, 32.6 ± 0.7, 32.8 ± 0.7

C=C1C=CC1F < C=C=C/C=C/F < FC1=C[C@@H]2C[C@H]12 < CC1=CC=C1F < FCC1=CC=C1 < C[C@@]12C=C1[C@@H]2F
0.0, 2.8 ± 0.4, 16.5 ± 0.4, 32.6 ± 0.4, 36.6 ± 0.4, 40.6 ± 0.4

NC1CNC(=S)NO1 < NC1CNC(S)=NO1 < N=CCNC(=S)NO < N/C=C/NC(=S)NO < NC1CN=C(S)NO1
0.0, 9.8 ± 0.6, 11.3 ± 0.6, 14.0 ± 0.6, 14.2 ± 0.6

CCC(C)(F)C(C)=N < C=C(N)C(C)(F)CC < C=C(N)CC(F)CC < CC[C@@](C)(F)[C@H]1CN1 < [CH-]=C([NH3+])C(C)(F)CC
0.0, 3.9 ± 0.6, 5.5 ± 0.6, 20.5 ± 0.6, 70.9 ± 0.6